Easiest computed reactions found for Sc1ccc[nH]1, by partner (gas phase, electronic energies; relative to separate molecules; products apart, ions in contact)

barrier and reaction energy in kcal/mol
isoprene → CC(C)=CCC1C=CC(=S)N1   21.7 ± 2.1   -23.1 ± 0.8
nitrone → CN(O)Cn1cccc1S   21.2 ± 0.7   -19.6 ± 0.7
phosphaethene → CPC1C=CNC1=S   7.2 ± 0.6   -28.1 ± 0.6
phenol → OC1=C[C@H]([C@@H]2C=CNC2=S)CC=C1   37.3 ± 0.9   12.3 ± 0.9
dimethylborane → CB(C)C1CC=C(S)N1   15.5 ± 0.6   -7.2 ± 0.6
N,N-dimethylvinylamine → C[C@H]([C@H]1C=CNC1=S)N(C)C   8.1 ± 0.8   -17.1 ± 0.8
hydrazine → N[NH3+].Sc1ccc[n-]1   22.3 ± 0.6   19.4 ± 0.6
boron trifluoride → F.FB(F)n1cccc1S   33.5 ± 0.7   14.4 ± 0.7
hydrogen cyanide → N=CC1C=CNC1=S   23.6 ± 0.6   -4.2 ± 0.6
formic acid → OC(O)C1C=CNC1=S   23.2 ± 0.6   -0.8 ± 0.6
cyclopentadiene → S=C1NC=C[C@H]1[C@H]1C=CCC1   16.7 ± 0.8   -17.8 ± 0.8